Computed reactions and their energies (electronic energies, gas phase; products apart; closed-shell steps only; from a machine-learned potential)

OCC/C=[NH+]/[B-](F)(F)F

| product | reaction energy (kJ/mol) | kind |
|---|---|---|
| OCCC(F)NB(F)F | 66 ± 3 | [1,3] shift of a group |
| C=C[NH2+][B-](F)(F)F.C=O | 114 ± 3 | loss of formaldehyde |
| F.OCC/C=N/B(F)F | 182 ± 3 | loss of hydrogen fluoride |
| F[B-](F)(F)[NH2+]C1CCO1 | 39 ± 3 |  |
| C=C/C=[NH+]/[B-](F)(F)F.O | 51 ± 3 | loss of water |
| F.OCC[C]NB(F)F | 329 ± 3 | loss of hydrogen fluoride |

CC(C(=O)F)C(=O)ON

| product | reaction energy (kJ/mol) | kind |
|---|---|---|
| CC1C(=O)NOC1=O.F | 12 ± 3 | loss of hydrogen fluoride |
| C[C@@H]1C(=O)ON[C@]1(O)F | 2 ± 3 |  |
| CC(=C=O)C(=O)ON.F | 101 ± 3 | loss of hydrogen fluoride |
| C[C@@H]1C(=O)ON[C@@]1(O)F | 5 ± 3 |  |
| C/C(C(=O)ON)=C(/O)F | 34 ± 3 | [1,3] hydrogen shift |
| CC(F)C(=O)ON.[C-]#[O+] | 79 ± 3 | loss of carbon monoxide |

CC(C)(F)C(N)(O)CO

| product | reaction energy (kJ/mol) | kind |
|---|---|---|
| CC(C)(F)C(=O)CO.N | 41 ± 3 | loss of ammonia |
| CC(C)(F)C(=N)CO.O | 56 ± 3 | loss of water |
| C=C(C)C(N)(O)CO.F | 82 ± 3 | loss of hydrogen fluoride |
| CC(C)F.NC(=O)CO | 7 ± 3 |  |
| CC(C)(F)C(N)=O.CO | 9 ± 3 | loss of methanol |

C[CH+]CC1CCC1

| product | reaction energy (kJ/mol) | kind |
|---|---|---|
| CCC[C+]1CCC1 | -20 ± 1 | [1,3] hydrogen shift |
| CC1C[CH+]CCC1 | -103 ± 1 | [1,3] shift of a group |
| C[C+](C)C1CCC1 | -67 ± 1 |  |

N=C(N)CC(N)=O

| product | reaction energy (kJ/mol) | kind |
|---|---|---|
| N=C(N)CC(=N)O | 57 ± 2 | [1,3] hydrogen shift |
| N=C1CC(N)(O)N1 | 127 ± 2 |  |
| C=C(N)O.N=C=N | 198 ± 2 |  |
| N.N#CCC(N)=O | 49 ± 2 | loss of ammonia |
| N=C(N)/C=C(/N)O | 81 ± 2 | [1,3] hydrogen shift |
| CC(=N)N.N=C=O | 71 ± 2 | loss of isocyanic acid |

COC#CC(C)(C)S

| product | reaction energy (kJ/mol) | kind |
|---|---|---|
| COC(S)=C=C(C)C | -48 ± 2 | [1,3] shift of a group |
| CO[C]C(S)=C(C)C | 88 ± 2 | [1,2] shift of a group |
| C=C(C)C#COC.S | 74 ± 2 | loss of hydrogen sulfide |
| COC1=C(C(C)C)S1 | 18 ± 2 |  |
| COC#CC(C)CS | 3 ± 2 |  |

N=C1N=C(CBr)[SiH2]N/C1=C/S

| product | reaction energy (kJ/mol) | kind |
|---|---|---|
| NC1=C(C=S)N[SiH2]C(CBr)=N1 | -45 ± 3 | [1,5] hydrogen shift |
| N#C/C(=C\S)N[SiH2]C(=N)CBr | 18 ± 3 |  |
| N=C1N=C(CBr)[SiH2]N=C1CS | -5 ± 3 | [1,3] hydrogen shift |
| NC1=NC(CBr)=[SiH]N/C1=C/S | 69 ± 3 | [1,5] hydrogen shift |

CC(C)=C(C)C1(C)CCSC1

| product | reaction energy (kJ/mol) | kind |
|---|---|---|
| CC1(C)C[C@@H]1[C@]1(C)CCSC1 | 13 ± 3 |  |

Sc1cncs1

| product | reaction energy (kJ/mol) | kind |
|---|---|---|
| S=C1CN=CS1 | 29 ± 2 |  |
| S=C=C/N=C\S | 164 ± 2 |  |
| S=C1C=NCS1 | 25 ± 2 | [1,5] hydrogen shift |

C=CC(CN)N1CC1

| product | reaction energy (kJ/mol) | kind |
|---|---|---|
| C/C=C/N1CC1.C=N | 89 ± 2 |  |
| C[C@@H]1NC[C@H]1N1CC1 | 27 ± 2 |  |
| C[C@@H]1NC[C@@H]1N1CC1 | 32 ± 2 |  |
| NC[C@@H]1CC[C@H]2CN12 | -86 ± 2 |  |

C=CCC[C+](C)CC=C

| product | reaction energy (kJ/mol) | kind |
|---|---|---|
| C=CCC1(C)C[CH+]CC1 | -21 ± 2 | ring closure (ring of 5) |
| C=CC1(C)CC[CH+]CC1 | -25 ± 2 |  |
| C=CCC[CH+]CCC=C | 65 ± 2 |  |

C/C=C(\CO)COCO

| product | reaction energy (kJ/mol) | kind |
|---|---|---|
| C=C(CC)CO.O=CO | -45 ± 2 | loss of formic acid |
| C=O.CC=C(CO)CO | 73 ± 2 | loss of formaldehyde |
| C=CC(=C)COCO.O | 42 ± 2 | loss of water |
| CCC1(COCO)CO1 | 38 ± 2 |  |